Computed reactions and their energies (gas phase, electronic energies; products apart; closed-shell steps only; from a machine-learned potential)

Reactant: CC1OCOC(=O)O1
Product: C=O.CC=O.O=C=O
Reaction energy: 51 ± 1 kJ/mol

Reactant: CC1OCOC(=O)O1
Product: CC=O.O=C1OCO1
Reaction energy: 100 ± 1 kJ/mol

Reactant: CC1OCOC(=O)O1
Product: CC(OC=O)OC=O
Reaction energy: -17 ± 1 kJ/mol

Reactant: CC1OCOC(=O)O1
Product: CC(=O)OCOC=O
Reaction energy: -26 ± 1 kJ/mol

Reactant: C=C(C(C)=O)/C(O)=C(/C)N
Product: CC(=N)/C(O)=C(\C)C(C)=O
Reaction energy: -59 ± 3 kJ/mol

Reactant: C=C(C(C)=O)/C(O)=C(/C)N
Product: CC(=O)C1=C(O)C(C)(N)C1
Reaction energy: -7 ± 3 kJ/mol

Reactant: C=C(C(C)=O)/C(O)=C(/C)N
Product: C/C(O)=C1\CC(C)(N)C1=O
Reaction energy: -21 ± 3 kJ/mol

Reactant: C=C(C(C)=O)/C(O)=C(/C)N
Product: C=C(N)/C(O)=C(\C)C(C)=O
Reaction energy: -51 ± 3 kJ/mol

Reactant: C=C(C(C)=O)/C(O)=C(/C)N
Product: C=C(O)/C(C)=C(/O)C(C)=N
Reaction energy: 10 ± 3 kJ/mol

Reactant: C=C(C(C)=O)/C(O)=C(/C)N
Product: CC(=N)[C@]1(O)C[C@H]1C(C)=O
Reaction energy: -4 ± 3 kJ/mol

Reactant: CCC#C[C@H]1C(=N)[C@@H]1C
Product: CCC#CC(C#N)CC
Reaction energy: -148 ± 3 kJ/mol

Reactant: C=C(N(C)OCC)C(O)(S)S
Product: C/N=C(/C)C(O)(S)S.CC=O
Reaction energy: -117 ± 3 kJ/mol

Reactant: C=C(N(C)OCC)C(O)(S)S
Product: C=C(C(=S)S)N(C)OCC.O
Reaction energy: -2 ± 3 kJ/mol

Reactant: C=C(N(C)OCC)C(O)(S)S
Product: C=C(C(O)=S)N(C)OCC.S
Reaction energy: 1 ± 3 kJ/mol

Reactant: C=C(N(C)OCC)C(O)(S)S
Product: CCON(C)[C@]1(C)S[C@@]1(O)S
Reaction energy: -26 ± 3 kJ/mol

Reactant: C=C(N(C)OCC)C(O)(S)S
Product: CCO/[N+](C)=C(\C)C([O-])(S)S
Reaction energy: 75 ± 3 kJ/mol

Reactant: C=C(N(C)OCC)C(O)(S)S
Product: C=C(C(=O)S)N(C)OCC.S
Reaction energy: -11 ± 3 kJ/mol